Isomers by computed energy, kcal/mol (gas phase, electronic energies; best shapes found; ±0.6 kcal/mol)

isomer,energy
C/C=C(\C)C1(Cl)CNCN1,0.0
C=NCNC(Cl)/C(C)=C/C,13.8
C=C/C(C)=C(\Cl)NCNC,15.1

isomer,energy
NC(=O)C(Cl)CSCCl,0.0
NC(=O)CC(Cl)SCCl,1.1
N=C(O)C(Cl)CSCCl,14.2
N/C(O)=C(\Cl)CSCCl,22.1

isomer,energy
C[C@H]1COC[Si@@H]1Br,0.0
C[SiH](C)C(Br)C=O,14.0
C[Si@@H]1COC[C@H]1Br,26.3
C=C(Br)[SiH](C)CO,32.1
C[Si-]1C[OH+]CC1Br,91.6

isomer,energy
C=COC(=O)N(C)N,0.0
CO/C(CC=O)=N/N,10.5
C=C[NH2+]/N=C(\[O-])OC,22.4
C=CO/C(=N\N)OC,25.4
CO[C@@]1(N=N)O[C@@H]1C,39.7

isomer,energy
O=C(Br)C(Br)/C=C\CO,0.0
BrC1(Br)O[C@@H]2CO[C@H]1C2,1.6
OCC1C=CC(Br)(Br)O1,2.0
BrC1(Br)C[C@@H]2OC[C@@H]2O1,14.9

isomer,energy
CC1(C)CC[SiH](O)C1=O,0.0
CC1(C)CC(O)[SiH2]C1=O,47.2
CC(C)(C=O)CC1O[SiH2]1,50.7
CC(C)(C)C(=O)[SiH2]C=O,56.3
CC(C)=CC(O)[SiH2]C=O,66.0
C=C(C)CC(O)[SiH2]C=O,68.4
CC(C)(CC=O)C(O)=[SiH2],80.5

isomer,energy
O=S(=O)(Cl)COc1ccccc1,0.0
O=S(O)(Cl)=COc1ccccc1,46.5
O=S(=O)(Cl)COC1=CC=C=CC1,76.7

isomer,energy
CN1CCNC=N1,0.0
C=CN(C)NC=N,16.9
CN1CCN[C]N1,27.9
C=[N+](C)[N-]/C=N\C,38.2
C[NH+]1C[CH-]NC=N1,58.3

isomer,energy
COCC(N)(C=O)CO,0.0
COC[C@@]1(N)CO[C@H]1O,11.5
COC[C@@]1(CO)N[C@@H]1O,17.7
COCC1(N)[C@@H](O)[C@@H]1O,18.9
CO[CH-]C([NH3+])(C=O)CO,62.7

isomer,energy
S=C=CC1=CCC=C1,0.0
SC#CC1=CC=CC1,12.5
SC#CC1=CCC=C1,13.8